Lowest calculated barriers found (gas phase, no zero-point energy; reactants and products apart; machine-learned potential)

**O/N=C1/NN(O)O1**

| product | barrier (kJ/mol) | reaction energy (kJ/mol) |
|---|---|---|
| O=NN/C(O)=N/O | 72 ± 9 | -213 ± 2 |
| [O-]C(=N\O)/[NH+]=N\O | 75 ± 9 | -97 ± 2 |
| N=NO.O=C=NO | 102 ± 3 | -136 ± 2 |
| N/C(=N/O)ON=O | 129 ± 2 | -167 ± 2 |
| O.O/N=C1/N=NO1 | 180 ± 2 | -82 ± 2 |

* * *

**CC(N)(F)/C(O)=N\O**

| product | barrier (kJ/mol) | reaction energy (kJ/mol) |
|---|---|---|
| C/C(N)=C(/O)N=O.F | 106 ± 3 | 59 ± 2 |
| CC(N)(F)C(=O)NO | 166 ± 2 | -32 ± 2 |
| CC(=N)/C(O)=N\O.F | 189 ± 2 | 55 ± 2 |
| C[C@@]1(F)N[C@]1(O)NO | 323 ± 2 | 109 ± 2 |
| C.N/C(F)=C(\O)N=O | 326 ± 3 | 130 ± 2 |

* * *

**CC(N)(Cl)CCl.CC1=C2SNC2=CO1**

| product | barrier (kJ/mol) | reaction energy (kJ/mol) |
|---|---|---|
| CC(=N)CCl.CC1=C2S3=NC23CO1.Cl | 92 ± 4 | 73 ± 4 |
| CC(N)(Cl)CCl.CC1=C2S3=NC23CO1 | 144 ± 4 | 2 ± 4 |
| C[C@@](Cl)(CCl)N[C@]1(C)OC=C2NS[C@H]21 | 284 ± 4 | -12 ± 4 |
| CC1=C2SN[C@@H]2[C@@H](N[C@](C)(Cl)CCl)O1 | 292 ± 5 | -36 ± 4 |